Calculated start, saddle point and product (electronic energies, gas phase; ±3 kJ/mol)

O=C(O)C(B(O)O)C(=O)O → O=C(O)/C=C(/O)OB(O)O ([1,3] shift of a group)

Reactant (Å):
O -1.007 1.366 -1.163
C -1.241 0.528 -0.323
O -2.474 0.281 0.130
C -0.188 -0.351 0.297
C 0.681 0.507 1.197
O 1.859 0.686 1.052
O -0.033 1.058 2.197
B 0.759 -1.015 -0.811
O 1.003 -0.424 -2.000
O 1.293 -2.221 -0.503
H -3.066 0.889 -0.332
H -0.666 -1.102 0.922
H 0.585 1.593 2.712
H 0.554 0.426 -2.074
H 1.886 -2.534 -1.189

Transition state (Å), 107 kJ/mol above it:
O -0.976 1.543 -0.984
C -1.365 0.537 -0.421
O -2.572 0.000 -0.691
C -0.626 -0.271 0.538
C 0.427 0.390 1.242
O 1.485 0.524 0.559
O 0.398 0.729 2.500
B 1.065 -0.596 -0.475
O 1.023 -0.226 -1.786
O 1.638 -1.790 -0.102
H -2.958 0.559 -1.377
H -1.226 -0.969 1.104
H 1.288 0.997 2.771
H 0.585 0.623 -1.909
H 1.754 -2.362 -0.860

Product (Å), at -14 kJ/mol:
O -1.100 0.755 -1.334
C -1.708 0.363 -0.357
O -3.051 0.222 -0.385
C -1.172 -0.011 0.939
C 0.134 0.127 1.240
O 1.052 0.608 0.397
O 0.586 -0.158 2.464
B 1.605 -0.186 -0.615
O 1.674 0.274 -1.877
O 2.121 -1.381 -0.235
H -3.322 0.482 -1.273
H -1.845 -0.374 1.694
H 1.544 -0.080 2.447
H 0.990 0.937 -2.015
H 2.435 -1.893 -0.982

Changing bonds at start, saddle and product (Å; atoms numbered as listed): C4–B8 1.60, 2.00, 3.19; O6–B8 2.75, 1.58, 1.40